Calculated relative energies of isomers, eV (gas phase, electronic energies; best shapes found; machine-learned potential)

isomer,energy
CC#C/C(C)=C/C=S,0.00
CC=C=C(C)C=C=S,0.29 ± 0.02
CC#CC(C)C=C=S,0.46 ± 0.02
CC#CC1(C)C=C1S,1.59 ± 0.02

---

isomer,energy
OC=C=C1COCBO1,0.00
O=C1[C@@H](O)[C@]12BCOC2,1.40 ± 0.03
O=C(C=[OH+])C1=[BH-]COC1,1.62 ± 0.09
O/C=C1/OC12BCOC2,2.11 ± 0.03

---

isomer,energy
C=C1OC(F)(F)CN1C,0.00
CC1=[N+](C)[CH-]C(F)(F)O1,1.15 ± 0.03
C#CN(C)CC(O)(F)F,1.34 ± 0.03

---

isomer,energy
C=NC/C=C(\C=C/C)CC,0.00
CCC#CC(C)C/C=N/C,0.30 ± 0.03
C=NC(C)C(=C=CC)CC,0.39 ± 0.03
CC#C/C(=C/N(C)C)CC,0.67 ± 0.03
CC=C=C(CC)C1CN1C,1.07 ± 0.03

---

isomer,energy
C/C(F)=C/C(C)=C/Cl,0.00
C/C(F)=C(C)\C=C/Cl,0.14 ± 0.02
CC1=C(C)[C@H](F)[C@@H]1Cl,0.30 ± 0.02
C[C@@]12[C@@H]([C@@H]1Cl)[C@@]2(C)F,1.18 ± 0.02

---

isomer,energy
O=CC1=CCCCC1C(=O)F,0.00
O=CC1=C(C(=O)F)CCCC1,0.14 ± 0.03
O=CC1=CCCC/C1=C(/O)F,0.62 ± 0.03
O=C(F)[C@@]12CCCC=C1[C@H]2O,1.81 ± 0.03

---

isomer,energy
C/C=C\C(Cl)=C(/C)Cl,0.00
C=CC/C(Cl)=C(/C)Cl,0.09 ± 0.02
C=C(Cl)[C@@]1(Cl)C[C@H]1C,0.41 ± 0.02

---

isomer,energy
N=C[C@H](C=O)[C@H]1C=C1CN,0.00
NCC1=C[C@@H]1[C@@H]1C=NOC1,1.00 ± 0.03
C/C(=C\N=O)C1C=C1CN,1.74 ± 0.03
C=C(CN=O)C1C=C1CN,2.14 ± 0.03
NCC1=C[C@@H]1[C@@H]1[C]NOC1,2.53 ± 0.03
NCC1=C[C@@H]1[C@@H]1[C@@H]2NO[C@@H]21,3.14 ± 0.03

---

isomer,energy
CC1(CO)C=NNC1,0.00
C=C(C)CNNC=O,0.09 ± 0.03
CC1(C=O)CNNC1,0.16 ± 0.02
C[C@@]12CNN[C@@H]1OC2,0.64 ± 0.02

---

isomer,energy
CCSC1=C(C=N)CC=N1,0.00
CCSC1=NCCC1=C=N,0.38 ± 0.03
CCSC1=NCCC12C=N2,1.15 ± 0.03
C/C=N\C(=C=C=N)SCC,1.72 ± 0.03